Computed reactions, easiest found (electronic energies, gas phase; reactants and products apart; closed-shell steps only)

**C=C(C)/C(C#CC)=C1\CN1**

| product | barrier (kJ/mol) | reaction energy (kJ/mol) | kind |
|---|---|---|---|
| CC#CC1=C(C)CCC1=N | 146 ± 3 | -213 ± 3 | [1,5] shift of a group |
| C=C(C)C(=C=CC)C1=NC1 | 175 ± 3 | -15 ± 3 | [1,5] hydrogen shift |
| C=C(C)C1=C=C(C)NC1=C | 218 ± 3 | -30 ± 3 | [1,5] shift of a group |

---

**C#Cn1[nH]c(C)cc1=O**

| product | barrier (kJ/mol) | reaction energy (kJ/mol) | kind |
|---|---|---|---|
| C#C[N+]1=NC(C)C=C1[O-] | 216 ± 3 | 168 ± 3 | [1,2] hydrogen shift |
| C#CN/N=C(/C)C=C=O | 236 ± 3 | 105 ± 3 |  |
| C=C=[N+]1N=C(C)C=C1[O-] | 249 ± 3 | 25 ± 3 | [1,4] hydrogen shift |
| CC1(C=C=O)C=C=NN1 | 368 ± 3 | 235 ± 9 | [3,3] sigmatropic shift |

---

**CNC(C)SPN**

| product | barrier (kJ/mol) | reaction energy (kJ/mol) | kind |
|---|---|---|---|
| CCNC.NP=S | 148 ± 2 | 6 ± 2 |  |
| CNC(C)=S.NP | 258 ± 2 | 83 ± 2 |  |
| C=CSPN.CN | 304 ± 2 | 96 ± 2 | loss of methylamine |

---

**C[C@H]1S[C@H]1CON**

| product | barrier (kJ/mol) | reaction energy (kJ/mol) | kind |
|---|---|---|---|
| C/C=C(/S)CON | 247 ± 9 | 15 ± 2 |  |
| CC(S)/C=C/ON | 257 ± 2 | 10 ± 2 |  |
| C=CC(S)CON | 258 ± 2 | 28 ± 2 |  |

---

**CC1=NOC1=N.O[C@]12C[C@]1(Br)P2**

| product | barrier (kJ/mol) | reaction energy (kJ/mol) | kind |
|---|---|---|---|
| CC1=NO[C@@]1(N)O[C@]12C[C@]1(Br)P2 | 171 ± 4 | -48 ± 4 | addition |
| CC1=NOP[C@]2(O)C[C@]2(Br)C1=N | 192 ± 4 | -254 ± 4 |  |

---

**CCSC(CO)SC(C)C**

| product | barrier (kJ/mol) | reaction energy (kJ/mol) | kind |
|---|---|---|---|
| C=C(SCC)SC(C)C.O | 280 ± 3 | 47 ± 3 | loss of water |
| CC(C)SC1CCCS1.O | 437 ± 3 | -32 ± 3 | loss of water |